[1,5] hydrogen shift, calculated barrier (gas phase, electronic energies; closed-shell steps only; ±0.6 kcal/mol)

(barrier; kcal/mol)
- CC/C(O)=C/C=C(\C)NO → CCC(=O)/C=C\C(C)NO: 31
- C[C@@H]1C2=C(Cl)C(=S)O[C@H]21 → CC1=C2C(Cl)=C(S)OC12: 68
- C=NC(N)=C=C(O)CO → C=NC([NH3+])=C=C([O-])CO: 27
- C#CC(P)/C(C)=C/C=C → C#CC(P)C(=C)/C=C\C: 41
- CC1CC=NN=C1CN → C[C@@H]1C=CN=N[C@@H]1CN: 49
- C/C=C(Cl)/C(F)=C\Cl → C=C/C(Cl)=C(\F)CCl: 89
- C#CC(CC)=C(C)C → C=C=C(CC)C(=C)C: 51
- C=C/N=C(\N)C(=O)F → C/C=N\C(=N)C(=O)F: 33
- CN1ONCC1C/C=N\C=N → CN1ONCC1/C=C\N=C/N: 32
- CC1=C(S)C(=C=S)ON1 → Cc1noc(C=S)c1S: 59
- C=C=C(CC)C(N)=S → C#C/C(CC)=C(\[NH3+])[S-]: 60